[1,4] shift of a group, calculated (gas phase, electronic energies; closed-shell steps only)

(barrier, reaction energy; kcal/mol)
- NB1C/C1=C/S → C=C1[CH-][SH+]B1N: 40.6 ± 0.4, 20.3 ± 0.4
- CC[C@@](OF)(OBr)[C@H](C)Br → CC[C@@]([O-])(OBr)[C@H](C)[Br+]F: 41.1 ± 2.2, 30.7 ± 2.1
- CB(C#N)C1CC1 → C[B-]1=CCC[N+]#C1: 72.6 ± 2.1, 40.5 ± 0.5
- C=C=C(Cl)SC(F)(N=C)SC → C=N[C-](SC)/[S+]=C(/Cl)C(=C)F: 58.5 ± 0.8, 10.2 ± 0.8